Computed reactions, easiest found (electronic energies, gas phase; reactants and products apart; closed-shell steps only)

Start: C/C=C\Br.P

| product | barrier (kcal/mol) | reaction energy (kcal/mol) | kind |
|---|---|---|---|
| CC(P)CBr | 48 ± 2 | -26 ± 1 | addition |

---

Start: C1=CCC=C1.C=C(C)CC

| product | barrier (kcal/mol) | reaction energy (kcal/mol) | kind |
|---|---|---|---|
| CC[C@@]1(C)C[C@H]2C=C[C@@H]1C2 | 22 ± 1 | -25 ± 1 | [4+2] cycloaddition |
| CCC(C)(C)C1C=CC=C1 | 32 ± 1 | -22 ± 1 | addition |
| CCC(C)CC1C=CC=C1 | 33 ± 1 | -20 ± 1 | addition |
| C=C(C)CCC1C=CCC1 | 60 ± 1 | -18 ± 1 | addition |

---

Start: C/C=C\CF.C=P(C)(C)C

| product | barrier (kcal/mol) | reaction energy (kcal/mol) | kind |
|---|---|---|---|
| C/C=C(\CF)P(C)(C)(C)C | 34 ± 1 | +5 ± 1 | addition |

---

Start: C=C/C=C/OC.C=C/C=C\C=O

| product | barrier (kcal/mol) | reaction energy (kcal/mol) | kind |
|---|---|---|---|
| C=C[C@@H]1[C@@H](C=O)C=CC[C@H]1OC | 30 ± 1 | -34 ± 1 | [4+2] cycloaddition |

---

Start: C=C/C=C\[N+](=O)[O-].CP(C)C

| product | barrier (kcal/mol) | reaction energy (kcal/mol) | kind |
|---|---|---|---|
| C=C/C=C\N1OP(C)(C)(C)O1 | 19 ± 1 | -16 ± 1 | [3+1] cycloaddition |

---

Start: CN/C=C(/C)NCN

| product | barrier (kcal/mol) | reaction energy (kcal/mol) | kind |
|---|---|---|---|
| C=N.CNCC(C)=N | 47 ± 1 | +16 ± 1 |  |
| C=N/C(C)=C\NC.N | 55 ± 1 | +14 ± 1 | loss of ammonia |

---

Start: C=C/C=C\O.C=CC(=C)C

| product | barrier (kcal/mol) | reaction energy (kcal/mol) | kind |
|---|---|---|---|
| CC1=CCCC(/C=C\O)C1 | 22 ± 1 | -40 ± 1 | [4+2] cycloaddition |
| CC(C)=CCC/C=C/C=O | 27 ± 1 | -30 ± 1 | addition |
| C=C[C@@H]1CC=C(C)C[C@@H]1O | 28 ± 1 | -39 ± 1 | [4+2] cycloaddition |
| C=C[C@@H](C=O)[C@H](C)C(=C)C | 28 ± 1 | -23 ± 1 | addition |
| CC(C)=CCC/C=C\C=O | 36 ± 1 | -28 ± 1 | addition |

---

Start: CC(=O)N/C=C(\C)C(=O)O

| product | barrier (kcal/mol) | reaction energy (kcal/mol) | kind |
|---|---|---|---|
| C=C(C=N)C(=O)O.CC=O | 82 ± 1 | +41 ± 1 | loss of acetaldehyde |
| C=C=O.CC(C=N)C(=O)O | 82 ± 1 | +45 ± 1 | loss of ketene |
| C.C/C(=C\N=C=O)C(=O)O | 86 ± 1 | +18 ± 1 | loss of methane |
| CC(=O)/N=C/C(C)=C(O)O | 90 ± 1 | +29 ± 1 | [1,5] hydrogen shift |

---

Start: C=CN(C)C(Cl)=C=N

| product | barrier (kcal/mol) | reaction energy (kcal/mol) | kind |
|---|---|---|---|
| C[N+]1=CCN=C[C-]1Cl | 61 ± 1 | -10 ± 1 |  |
| CN1CCC1(Cl)C#N | 62 ± 1 | -26 ± 1 |  |
| C#N.C=CN(C)[C]Cl | 63 ± 1 | +20 ± 1 | loss of hydrogen cyanide |
| C=C/N=C(\Cl)C(C)=N | 65 ± 2 | -31 ± 1 | [1,3] shift of a group |

---

Start: CSC=C=S.OCN=C1CC1

| product | barrier (kcal/mol) | reaction energy (kcal/mol) | kind |
|---|---|---|---|
| CSC(C=S)OCN=C1CC1 | 57 ± 1 | -16 ± 1 | addition |

---

Start: C=C/C=C\Cl.O

| product | barrier (kcal/mol) | reaction energy (kcal/mol) | kind |
|---|---|---|---|
| OC/C=C\CCl | 58 ± 1 | -6 ± 1 | addition |

---

Start: C=C/C=C/C#CC.C=CN(C)C

| product | barrier (kcal/mol) | reaction energy (kcal/mol) | kind |
|---|---|---|---|
| CC#C[C@@H]1C=CCC[C@H]1N(C)C | 22 ± 1 | -32 ± 1 | [4+2] cycloaddition |
| CC#C[C@@H]1C=CC[C@H](N(C)C)C1 | 25 ± 1 | -33 ± 1 | [4+2] cycloaddition |